Isomers, calculated energies in kJ/mol (gas phase, electronic energies; best shapes found; ±3 kJ/mol)

CC1(Cl)SNC=NN=C1C=O  0
CC1(Cl)SNCN=NC1=C=O  52
CC(Cl)(C=C=O)SNC=[N+]=[N-]  67